Calculated reaction energies (gas phase, no zero-point energy; products apart, ions in contact; closed-shell steps only; ±0.6 kcal/mol)

**CC1=NCC(C)(C)CO1**
→ C=C(C)C.C=NC(C)=O: reaction energy 31 kcal/mol
→ C=C1NCC(C)(C)CO1: reaction energy 15 kcal/mol
→ C=C=NCC(C)(C)CO: reaction energy 32 kcal/mol
→ CC1=NCC(C)(CO)C1: reaction energy 4 kcal/mol
→ C=NC(C)OC=C(C)C: reaction energy 31 kcal/mol
**CS[C@@H](C)[Si@@H](N)[C@H](C)P**
→ CC[Si@@](N)(SC)[C@H](C)P: reaction energy -27 kcal/mol
→ CC=P.CSC(C)[SiH2]N: reaction energy 32 kcal/mol
→ C=C[Si@H](N)[C@H](C)SC.P: reaction energy 27 kcal/mol
→ C=CP.CSC(C)[SiH2]N: reaction energy 35 kcal/mol
→ CCP.CS/C(C)=[SiH]\N: reaction energy 47 kcal/mol
**C[C@@H]1N=C[C@]1(F)[C@H](O)S**
→ C[C@@H]1N=C[C@]1(F)C=S.O: reaction energy 16 kcal/mol
→ C[C@@H]1N=C[C@@]12S[C@H]2O.F: reaction energy 11 kcal/mol
→ C[C@@H]1N=C[C@]1(F)C=O.S: reaction energy 15 kcal/mol
**CC[C@@](S)(C(=O)NC)[C@H](F)Br**
→ CC[C@@](S)(/C(O)=N\C)[C@H](F)Br: reaction energy 23 kcal/mol
→ C=C.CN/C(O)=C(\S)C(F)Br: reaction energy 43 kcal/mol
→ CC[C@H](S)[C@H](F)Br.CN=C=O: reaction energy 18 kcal/mol
**O=C=C1C2CCN1CNCO2**
→ C=NCN1CCC(O)C1=C=O: reaction energy 8 kcal/mol
→ O=CNCN1CCC=C1C=O: reaction energy -30 kcal/mol
→ O=C=C1C=CCN1CNCO: reaction energy 9 kcal/mol
**CN1CC(Br)(Br)CC1N**
→ Br.CN1C=C(Br)CC1N: reaction energy 15 kcal/mol
→ C=C(Br)CN(C)C=[NH2+].[Br-]: reaction energy 2 kcal/mol
→ Br.CN1CC(Br)=CC1N: reaction energy 17 kcal/mol
→ CN1C[C@@H](Br)[C@@H](Br)[C@@H]1N: reaction energy -1 kcal/mol
→ CNCC(Br)(Br)CC=N: reaction energy 10 kcal/mol
→ [CH2-][NH+]1CC(Br)(Br)CC1N: reaction energy 58 kcal/mol